Calculated reaction path (gas phase, no zero-point energy; ±0.8 kcal/mol)

CC(=O)OCOCOCCN → C=O.CC(=O)OCOCCN (loss of formaldehyde)

Reactant (Å):
C 1.4 1.4 1.2
O 2.2 0.3 1.0
C 1.7 -0.8 0.3
O 1.3 -0.3 -1.0
C 0.2 -1.1 -1.6
O 0.5 1.1 2.3
C -0.8 0.8 2.0
C -1.6 0.6 3.3
O -1.2 0.6 0.9
C -0.2 -0.4 -2.9
N -1.4 -1.1 -3.4
H 2.0 2.2 1.5
H 0.8 1.6 0.3
H 2.4 -1.6 0.2
H 0.8 -1.2 0.8
H -0.6 -1.1 -0.9
H 0.6 -2.1 -1.8
H -1.7 1.6 3.7
H -2.5 0.2 3.0
H -1.0 0.1 4.0
H 0.6 -0.4 -3.6
H -0.4 0.7 -2.6
H -2.2 -0.9 -2.8
H -1.6 -0.7 -4.3

Transition state (Å), 63.8 kcal/mol above it:
C 2.1 1.3 1.0
O 2.6 0.2 1.5
C 1.5 -1.5 0.0
O 1.2 -1.2 -1.2
C -0.1 -1.6 -1.7
O 0.8 1.7 1.8
C -0.2 0.9 1.7
C -1.4 1.2 2.7
O -0.3 -0.1 0.9
C -0.7 -0.3 -2.2
N -2.0 -0.7 -2.8
H 2.6 2.2 1.2
H 1.7 1.3 -0.0
H 2.4 -1.1 0.5
H 0.8 -2.1 0.6
H -0.7 -2.0 -0.9
H 0.1 -2.2 -2.5
H -1.4 2.2 2.9
H -2.3 0.8 2.2
H -1.2 0.6 3.6
H -0.1 0.1 -3.0
H -0.8 0.4 -1.4
H -2.7 -0.7 -2.0
H -2.3 0.1 -3.4

Product (Å), at +11.1 kcal/mol:
C 3.5 0.8 0.2
O 4.1 -0.1 0.7
C 0.7 -1.2 0.7
O 0.8 -0.9 -0.6
C -0.4 -1.4 -1.4
O 1.0 1.3 1.5
C -0.1 0.8 1.7
C -1.3 1.4 2.3
O -0.3 -0.5 1.4
C -1.2 -0.2 -1.9
N -2.3 -0.7 -2.7
H 3.7 1.9 0.5
H 2.7 0.7 -0.6
H 1.7 -1.0 1.1
H 0.5 -2.3 0.9
H -1.0 -2.0 -0.8
H -0.0 -1.9 -2.3
H -1.0 2.4 2.6
H -2.1 1.4 1.6
H -1.5 0.9 3.2
H -0.6 0.5 -2.5
H -1.5 0.4 -1.0
H -3.0 -1.1 -2.1
H -2.7 0.1 -3.2

Bond lengths, start to saddle to product (Å; atoms in order): C1-O6 1.44, 1.58, 2.84; O2-C3 1.40, 2.51, 3.54; C3-O9 3.22, 2.48, 1.44